Ring closure (ring of 5), calculated reaction energy and barrier (gas phase, electronic energies; closed-shell steps only; from a machine-learned potential)

reaction energy, barrier in kJ/mol
C/C=C/N(C)C#CCl>>CC1C=[N+](C)[C-]=C1Cl  -3 ± 2  141 ± 2
B/C(=C1/CP1C)C(C)C=N>>[BH2-]=C1[C@@H](C)C=[NH+][C@@]12CP2C  30 ± 3  104 ± 3
C=C=NC(=C)C=C>>C=C[C-]1CCC#[N+]1  146 ± 9  221 ± 2
C=NC(=C=S)C1=CC1>>[S+]#CC1=C2CC2C[N-]1  82 ± 9  234 ± 9
CC1=C(Br)C(=S)C(=N)P(Br)C1>>CC12CP(Br)C(=[NH+]1)C([S-])=C2Br  206 ± 9  246 ± 9